Calculated reactions (gas phase, electronic energies; ±0.8 kcal/mol)

From [BH3-]O/C(OCS(C)=O)=[O+]\C
- BOC(=O)OC.CS(C)=O: activation energy 53 kcal/mol